Addition, calculated barrier and reaction energy (gas phase, electronic energies; relative to separate molecules; closed-shell steps only)

barrier, reaction energy in kcal/mol
- CC=C1COC1.COCSP → CO[C@H](SP)[C@@H](C)C1COC1: 89.2 ± 0.8, -27.5 ± 0.8
- C=CC=C.O=C(O)CC(F)(F)F → C/C=C\CC(C(=O)O)C(F)(F)F: 52.3 ± 0.8, -22.6 ± 0.8
- C=CC(=C)C.O=C(O)Cc1ccc(F)cc1 → C=C(C)CCC1C=C(F)C=C/C1=C\C(=O)O: 43.6 ± 1.1, 6.2 ± 1.1
- CC(=O)C(C)S.O/C=C1/CCN1 → C[C@H](S)[C@](C)(O)[C@@H](O)C1=NCC1: 25.7 ± 0.8, -18.5 ± 0.8
- CC(=O)O.COO → COOC(C)(O)O: 35.0 ± 0.3, -2.3 ± 0.3
- C=CNC(F)F.NOC1C=C1N → NO[C@H]1C[C@]1(N)C/C=N\C(F)F: 31.5 ± 0.9, -37.5 ± 0.8
- C=P.CC#CCC(=O)O → C=C=C(CP)CC(=O)O: 19.0 ± 0.6, -24.2 ± 0.6
- C#CC(S)PO.CN1N=C1N → CN1C(=N)N1/C=C/C(S)PO: 40.3 ± 0.8, -35.9 ± 0.8
- CC(=O)O.c1cc[nH]c1 → C=C(O)OC1C=CNC1: 57.5 ± 0.6, 35.3 ± 0.6
- Br.C=CCCC(=O)O → CC(Br)CCC(=O)O: 28.8 ± 0.6, -24.8 ± 0.6
- C=COC.O=C(O)C[SiH3] → COC(C)OC(=O)C[SiH3]: 24.5 ± 0.6, -19.6 ± 0.6
- C=P.O=C(O)CF → CPO/C(O)=C/F: 30.1 ± 0.5, -5.5 ± 0.5
- N.O=C(O)CC(=O)O → NC(O)(O)CC(=O)O: 35.7 ± 0.6, -1.3 ± 0.6
- O=C(O)Cc1ccncc1.O=[O+][O-] → O=C(O)C(OOO)c1ccncc1: 22.6 ± 2.2, -41.4 ± 0.9
- CC(=O)O.c1ccncc1 → CC(=O)OC1C=CN=CC1: 51.0 ± 0.8, 17.3 ± 0.7
- C=COC.O=C(O)CCCl → COC(C)O/C(O)=C\CCl: 39.3 ± 0.7, 3.5 ± 0.7
- C=CC=C.O=C(O)CBr → C=CCCO/C(O)=C\Br: 51.2 ± 0.6, 15.8 ± 0.6
- COC(=O)CC(=O)O.c1cc[nH]c1 → COC(=O)CC(=O)OC1C=CNC1: 35.1 ± 0.9, 8.8 ± 0.9
- C=COC.O=C(O)Cc1cccs1 → COC(C)OC(=O)Cc1cccs1: 23.2 ± 0.9, -19.6 ± 0.9
- C=CO.CCCC(=O)O → CCCC(O)OCC=O: 68.2 ± 0.4, 7.0 ± 0.4
- O=C(O)C[N+](=O)[O-].[SiH4] → O=[N+]([O-])CC(O)O[SiH3]: 40.2 ± 0.6, -28.3 ± 0.6
- N.N#Cc1ccc(CC(=O)O)cc1 → N#CC1=CC=C(CC(=O)O)C(N)C1: 64.1 ± 0.9, 15.7 ± 0.9
- CC/C=C(/S)Br.Cc1ccnc(=O)o1 → CC[C@H](C(=S)Br)[C@]1(C)CC=NC(=O)O1: 26.3 ± 1.0, -14.0 ± 1.0
- C=P.CSCC(=O)O → CS/C=C(\O)OCP: 42.7 ± 0.6, 9.6 ± 0.6
- CN(C)CC(=O)O.CO → COC(O)(O)CN(C)C: 40.7 ± 0.6, -3.0 ± 0.6